Computed reactions, easiest found (gas phase, electronic energies; reactants and products apart; closed-shell steps only)

reaction, reaction energy, barrier (kJ/mol)
CC1CN2CC=C12>>C=CC1=NCC1C  -169 ± 2  66 ± 2
CC1CN2CC=C12>>C=NCC=C=CC  -100 ± 2  213 ± 3
C=C1C=CCC(=N)C1>>C=C(C)/C=C\CC#N  32 ± 2  254 ± 3
C=C1C=CCC(=N)C1>>CC1=CC=CC(=N)C1  -20 ± 2  278 ± 2
C=C1C=CCC(=N)C1>>C=C(/C=C\C)CC#N  28 ± 2  409 ± 3
CC12NCC1=CCCO2>>C=CC1=C(C)NC1.C=O  118 ± 3  187 ± 3
CC12NCC1=CCCO2>>C=C1NC/C1=C/CCO  39 ± 3  214 ± 3
CC12NCC1=CCCO2>>CC1=NC/C1=C/CCO  5 ± 3  254 ± 3
CC12NCC1=CCCO2>>C=N.CC1=C=CCCO1  202 ± 3  260 ± 3
CC12NCC1=CCCO2>>CC1=C(CCC=O)CN1  0 ± 3  267 ± 3
CC12NCC1=CCCO2>>CC1=C(CN)C=CCO1  -66 ± 3  298 ± 3
CC12NCC1=CCCO2>>C=C/C=C1/CNC1(C)O  -4 ± 3  323 ± 3
B/N=N/CN=C=O.C#CC(O)=S>>BN=NC/N=C1/C=C=C(O)SO1  111 ± 4  198 ± 4
C=C(/C=C(\O)CC)CCO>>CCC(=O)/C=C(\C)CCO  -32 ± 2  100 ± 2
C=C(/C=C(\O)CC)CCO>>C=C=CC(=O)CC.CCO  113 ± 2  346 ± 2
C=C(/C=C(\O)CC)CCO>>C=C(C=C=O)CCO.CC  75 ± 2  389 ± 2
C=C1SCN1C.CS/C=C1/CS1>>CS[C@H]1C[C@]2(CC1=S)SCN2C  -187 ± 4  172 ± 9
CC(=O)C1=NOCC1>>CC(=O)N1[C]CCO1  155 ± 2  257 ± 2
CC(=O)C1=NOCC1>>C=C(O)C1=NOCC1  36 ± 2  295 ± 2
CC(=O)C1=NOCC1>>C/C=C(\N=O)C(C)=O  114 ± 2  313 ± 2
CC(=O)C1=NOCC1>>CC(=O)C1=CC[OH+][N-]1  254 ± 2  315 ± 2
CC(=O)C1=NOCC1>>C=CC(N=O)C(C)=O  141 ± 2  334 ± 2
Cc1ccc(C2=NOCC2)cc1>>C/C=C(\N=O)c1ccc(C)cc1  109 ± 4  333 ± 4
Cc1ccc(C2=NOCC2)cc1>>C=CC(N=O)c1ccc(C)cc1  136 ± 4  357 ± 4